Computed reactant, transition state and product (gas phase, no zero-point energy; machine-learned potential, ±0.7 kcal/mol)

BrC/N=C1/CCCNC1 → Br/C=N/[C-]1CCC[NH2+]C1 ([1,5] hydrogen shift)

20
reactant, positions in Å
Br 0.99 -3.00 3.26
C 1.33 -1.93 1.67
N 0.60 -0.70 1.75
C 0.35 -0.04 0.69
C -0.40 1.25 0.80
C -1.53 1.32 -0.23
C -1.00 1.01 -1.62
N -0.39 -0.32 -1.60
C 0.77 -0.38 -0.72
H 2.40 -1.76 1.67
H 1.04 -2.58 0.84
H -0.77 1.36 1.82
H 0.30 2.07 0.61
H -1.98 2.31 -0.22
H -2.30 0.60 0.02
H -0.27 1.79 -1.91
H -1.80 1.01 -2.35
H -0.12 -0.59 -2.54
H 1.56 0.34 -1.01
H 1.20 -1.38 -0.79

20
transition state, 55 kcal/mol above the reactant
Br -0.03 -3.37 2.30
C 0.56 -1.97 1.09
N 0.42 -0.71 1.57
C 0.84 0.32 0.88
C -0.04 1.54 0.92
C -1.30 1.15 0.12
C -0.99 0.49 -1.22
N 0.06 -0.56 -1.11
C 1.31 0.04 -0.53
H 1.51 -2.30 0.66
H -0.11 -1.39 -0.33
H -0.32 1.78 1.94
H 0.45 2.41 0.48
H -1.94 2.01 -0.08
H -1.86 0.45 0.73
H -0.62 1.23 -1.94
H -1.88 0.02 -1.63
H 0.21 -1.02 -2.00
H 1.57 0.93 -1.09
H 2.11 -0.69 -0.59

20
product, 54 kcal/mol relative to the reactant
Br 0.12 -3.32 2.58
C 0.68 -1.98 1.33
N 0.45 -0.74 1.60
C 0.87 0.32 0.88
C -0.08 1.50 0.91
C -1.33 1.12 0.10
C -0.98 0.56 -1.28
N 0.04 -0.53 -1.18
C 1.32 0.02 -0.49
H 1.45 -2.38 0.67
H -0.26 -1.27 -0.53
H -0.37 1.73 1.93
H 0.39 2.39 0.47
H -2.01 1.96 -0.06
H -1.87 0.35 0.66
H -0.53 1.33 -1.91
H -1.85 0.16 -1.78
H 0.20 -0.95 -2.09
H 1.62 0.89 -1.07
H 2.07 -0.77 -0.57

Changing bonds at start, saddle and product (Å; atoms numbered as listed): C2–H11 1.09, 1.68, 2.19; N8–H11 3.62, 1.15, 1.04


C=C=C(F)C(C)C(=C)C(N)N → C/C=C(\CCC#CF)C(N)N ([3,3] sigmatropic shift)

24
reactant, positions in Å
C -2.62 -1.71 1.02
C -1.35 -1.46 1.17
C -0.08 -1.21 1.32
F 0.55 -1.64 2.45
C 0.87 -0.50 0.40
C 1.97 -1.45 -0.07
C 0.14 0.18 -0.74
C -0.34 -0.50 -1.79
C -0.04 1.67 -0.65
N -0.79 1.97 0.58
N 1.25 2.34 -0.64
H -2.97 -2.61 0.53
H -3.38 -1.02 1.38
H 1.33 0.28 1.01
H 2.50 -1.87 0.78
H 2.68 -0.91 -0.70
H 1.55 -2.27 -0.66
H -0.22 -1.57 -1.89
H -0.86 0.02 -2.59
H -0.56 2.00 -1.55
H -1.66 1.45 0.60
H -1.02 2.95 0.62
H 1.13 3.32 -0.86
H 1.65 2.30 0.29

24
transition state, 40 kcal/mol above the reactant
C -1.91 -1.26 -0.19
C -1.35 -1.54 1.11
C -0.25 -1.17 1.61
F 0.40 -1.17 2.76
C 1.04 -0.41 0.37
C 1.87 -1.64 0.10
C 0.16 0.15 -0.55
C -0.75 -0.75 -1.25
C -0.22 1.61 -0.45
N -0.49 1.95 0.96
N 0.85 2.42 -1.00
H -2.35 -2.13 -0.67
H -2.67 -0.48 -0.13
H 1.53 0.31 1.02
H 2.19 -2.10 1.03
H 2.76 -1.36 -0.47
H 1.32 -2.39 -0.47
H -0.27 -1.66 -1.60
H -1.28 -0.28 -2.07
H -1.09 1.78 -1.09
H -1.15 1.30 1.36
H -0.89 2.87 1.02
H 0.58 3.40 -1.00
H 1.67 2.34 -0.40

24
product, 13 kcal/mol relative to the reactant
C -1.84 -1.16 -0.41
C -1.59 -1.89 0.84
C -1.34 -2.47 1.85
F -1.08 -3.10 2.94
C 1.38 -0.09 0.39
C 1.99 -1.45 0.51
C 0.28 0.24 -0.29
C -0.54 -0.72 -1.11
C -0.22 1.67 -0.33
N 0.36 2.48 0.74
N 0.07 2.23 -1.65
H -2.41 -1.79 -1.08
H -2.46 -0.29 -0.19
H 1.90 0.71 0.91
H 2.15 -1.70 1.56
H 2.98 -1.47 0.03
H 1.38 -2.23 0.07
H 0.04 -1.60 -1.36
H -0.81 -0.23 -2.04
H -1.32 1.64 -0.27
H 0.16 2.07 1.64
H -0.06 3.40 0.73
H -0.37 3.13 -1.76
H 1.07 2.37 -1.72

Changing bonds at start, saddle and product (Å; atoms numbered as listed): C3–C5 1.50, 1.94, 3.90; C1–C8 3.82, 1.65, 1.54